Loss of methane, calculated barrier and reaction energy (gas phase, electronic energies; products apart; closed-shell steps only; machine-learned potential)

barrier, reaction energy in kcal/mol
- CC1(N)C=NCC1=O → C.NC1=CN=CC1=O: 71.1 ± 2.1, 21.7 ± 0.6
- CC1=C(O)C(C)C=CC1 → C.Cc1ccccc1O: 71.2 ± 0.4, -13.8 ± 0.4
- CCC1=C(O)C(Cl)=C(C=O)C1 → C.C=C1CC(C=O)=C(Cl)C1=O: 72.1 ± 0.8, 11.5 ± 0.8
- CC(C)=NC(C)Cl → C.C=C(C)/N=C/Cl: 79.2 ± 0.5, 22.5 ± 0.5
- CB(N)CC/C(N)=C/S → C.N=BCC/C(N)=C/S: 81.6 ± 0.7, 31.5 ± 0.6
- CC(C)N/C(N)=C/Cl → C.C/C=N\C(N)=C\Cl: 101.5 ± 2.1, 17.6 ± 0.6